Lowest calculated barriers found (gas phase, no zero-point energy; relative to separate molecules; products apart, ions in contact)

{
 "reactant": "CC(O)=C=N.Cc1cn[nH]c1S",
 "reactions_ev": [
  {
   "product": "C/C(O)=C(\\N)C1(C)C=NNC1=S",
   "barrier": 0.47,
   "reaction_energy": -1.18,
   "error": 0.04,
   "type": "addition"
  },
  {
   "product": "CC1=C(S)NN(C(C)(O)C#N)C1",
   "barrier": 1.42,
   "reaction_energy": -0.76,
   "error": 0.04,
   "type": "addition"
  },
  {
   "product": "Cc1cnn(C(=N)C(C)O)c1S",
   "barrier": 1.47,
   "reaction_energy": -1.69,
   "error": 0.04,
   "type": "addition"
  }
 ]
}
{
 "reactant": "C=C(Cl)O[SiH2]C",
 "reactions_ev": [
  {
   "product": "C=C=O.C[SiH2]Cl",
   "barrier": 1.71,
   "reaction_energy": 0.25,
   "error": 0.02,
   "type": "loss of ketene"
  },
  {
   "product": "C#CO[SiH2]C.Cl",
   "barrier": 2.46,
   "reaction_energy": 1.69,
   "error": 0.02,
   "type": "loss of hydrogen chloride"
  },
  {
   "product": "C=[SiH2].CC(=O)Cl",
   "barrier": 2.58,
   "reaction_energy": 2.38,
   "error": 0.02
  },
  {
   "product": "C=CCl.C[SiH]=O",
   "barrier": 3.68,
   "reaction_energy": 1.19,
   "error": 0.02
  },
  {
   "product": "C#CCl.C[SiH2]O",
   "barrier": 3.76,
   "reaction_energy": 1.63,
   "error": 0.02
  }
 ]
}
{
 "reactant": "C1=N[C@]23O[C@]12S3.NC1=CNOC1",
 "reactions_ev": [
  {
   "product": "[NH2+]=C1C=NOC1.[S-]c1cnco1",
   "barrier": 0.16,
   "reaction_energy": -5.06,
   "error": 0.04
  }
 ]
}
{
 "reactant": "NCCC#CN=O",
 "reactions_ev": [
  {
   "product": "C=C=CN=O.C=N",
   "barrier": 2.01,
   "reaction_energy": 0.59,
   "error": 0.02
  },
  {
   "product": "C=C=C(CN)N=O",
   "barrier": 2.46,
   "reaction_energy": -0.5,
   "error": 0.02,
   "type": "[1,3] shift of a group"
  },
  {
   "product": "N#CC(=O)CCN",
   "barrier": 2.81,
   "reaction_energy": -3.77,
   "error": 0.02,
   "type": "[1,3] shift of a group"
  }
 ]
}